Loss of ammonia: 6 computed examples (gas phase, no zero-point energy; closed-shell steps only; ±0.6 kcal/mol)

(barrier; kcal/mol)
CCC#C[C@H](C)[C@@H](N)O>>CCC#CC(C)C=O.N  41.9
CCSC(N)CCCl>>CCS/C=C/CCl.N  67.2
N=C[C@H](N)[C@@H](O)CNS>>N.N=C/C=C(/O)CNS  69.2
CN(N)C(=O)Br>>C=NC(=O)Br.N  73.6
COC1(N)CCC(C)=C1Br>>C=C1CCC(OC)=C1Br.N  74.6
CCCC(N)(F)CF>>CC/C=C(\F)CF.N  86.0